Computed reactant, transition state and product (gas phase, electronic energies; machine-learned potential, ±0.02 eV)

C[C@@H]1NN[C@@H](S)N1 → CC1N=CNN1.S (loss of hydrogen sulfide)

16
reactant, positions in Å
C -1.5 -1.5 -0.4
C -0.3 -0.6 -0.1
N -0.0 -0.4 1.3
N 0.8 0.8 1.4
C 0.6 1.5 0.1
S 2.3 1.7 -0.8
N -0.4 0.7 -0.6
H -1.6 -1.5 -1.5
H -1.4 -2.5 0.0
H -2.4 -1.0 0.0
H 0.6 -1.1 -0.5
H -0.9 -0.2 1.7
H 1.7 0.5 1.5
H 0.3 2.5 0.3
H 2.5 0.4 -0.9
H -0.3 0.8 -1.6

16
transition state, 1.28 eV above the reactant
C -1.5 -1.4 -0.3
C -0.3 -0.6 -0.0
N -0.0 -0.5 1.4
N 0.6 0.8 1.5
C 0.4 1.4 0.4
S 2.2 1.4 -2.0
N -0.3 0.8 -0.5
H -1.7 -1.5 -1.4
H -1.4 -2.4 0.0
H -2.4 -0.9 0.1
H 0.6 -1.1 -0.5
H -0.9 -0.4 1.9
H 1.3 0.9 2.2
H 0.9 2.4 0.2
H 2.5 0.2 -1.7
H 0.0 1.0 -1.4

16
product, 0.15 eV relative to the reactant
C -1.2 -1.1 -0.3
C 0.1 -0.6 0.4
N -0.1 -0.5 1.8
N 0.4 0.8 2.2
C 0.7 1.4 1.0
S 0.3 0.7 -3.6
N 0.4 0.8 -0.1
H -1.1 -1.2 -1.4
H -1.4 -2.1 0.1
H -2.0 -0.4 -0.1
H 0.9 -1.2 0.1
H -1.1 -0.4 2.0
H 1.2 0.7 2.8
H 1.1 2.4 1.0
H 1.5 0.1 -3.7
H 0.4 0.9 -2.3

Bond lengths, start to saddle to product (Å; atoms in order): C5–S6 1.84, 2.91, 4.66; N7–H16 1.01, 1.04, 2.21; S6–H16 2.78, 2.25, 1.35


C=C(C=N)C(=C)CO → C=C1COC/C1=C\N

17
reactant, positions in Å
C -0.2 -0.1 2.0
C 0.2 -0.2 0.7
C 0.7 -1.5 0.3
N -0.0 -2.5 0.2
C 0.1 0.9 -0.3
C 0.5 2.1 -0.0
C -0.5 0.4 -1.6
O -1.7 -0.2 -1.4
H -0.1 -0.9 2.7
H -0.6 0.9 2.4
H 1.8 -1.5 -0.1
H 0.5 -3.3 -0.1
H 0.4 2.9 -0.8
H 1.0 2.4 0.9
H -0.6 1.3 -2.2
H 0.2 -0.2 -2.1
H -1.6 -1.0 -0.9

17
transition state, 2.25 eV above the reactant
C -1.0 -0.1 1.2
C 0.4 -0.0 1.0
C 0.9 -1.3 0.5
N 0.1 -2.2 0.1
C 0.5 0.9 -0.1
C 1.4 1.9 -0.5
C -0.7 0.6 -1.1
O -1.6 -0.4 -0.3
H -1.4 -1.0 1.8
H -1.6 0.8 1.5
H 2.0 -1.4 0.4
H 0.5 -3.1 -0.2
H 1.3 2.4 -1.4
H 2.2 2.1 0.2
H -1.3 1.4 -1.3
H -0.4 0.0 -2.0
H -1.0 -1.4 -0.3

17
product, -0.42 eV relative to the reactant
C -1.4 -0.4 0.3
C 0.1 -0.3 0.2
C 1.0 -1.0 0.8
N 0.7 -2.1 1.7
C 0.3 0.9 -0.7
C 1.5 1.5 -1.0
C -1.1 1.3 -1.2
O -2.0 0.8 -0.2
H -1.8 -1.3 -0.2
H -1.8 -0.5 1.4
H 2.0 -0.9 0.7
H 1.4 -2.8 1.7
H 1.5 2.3 -1.7
H 2.4 1.1 -0.6
H -1.2 2.4 -1.2
H -1.3 0.8 -2.1
H -0.2 -2.5 1.6

Changing bonds at start, saddle and product (Å; atoms numbered as listed): O8–H17 0.96, 1.15, 4.09; C1–O8 3.79, 1.67, 1.42; N4–H17 2.49, 1.39, 1.01